Isomers, calculated energies in kJ/mol (electronic energies, gas phase; best shapes found)

isomer,energy
CC1=CSC(C)O1,0
CC1=CSCCO1,2 ± 2
C=CSCC(C)=O,18 ± 2
C=COC(C)C=S,96 ± 2
C/C=[S+]\C=C(\C)[O-],102 ± 2

isomer,energy
N=C(/C=C\C[SiH3])CNS,0
[NH2+]=C(/C=C/C[SiH3])CN[S-],58 ± 9
NC(=C=CC[SiH3])CNS,71 ± 3

isomer,energy
CSCCC(O)(O)C=N,0
CSCC[C@@]1(O)O[C@@H]1N,41 ± 3
CSCC[C@@]1(O)O[C@H]1N,57 ± 3

isomer,energy
CCNCC(=O)O,0
CC/N=C/C(O)O,83 ± 2
CCNC=C(O)O,94 ± 2
CCN[C@@H]1O[C@@H]1O,150 ± 2
CCN[C@@H]1O[C@H]1O,154 ± 2

isomer,energy
CN1CCC(CCl)=C2CC=C21,0
C=C[C-]1C=C(CCl)CC[N+]1=C,34 ± 3
C=CC1=C=C(CCl)CCN1C,102 ± 3

isomer,energy
CCNCC(C)N(C)C=O,0
C[C@@H]1CN[C@H](C)[C@@H](O)N1C,1 ± 3
CN[C@H](C)CN[C@H](C)C=O,55 ± 3
C=CCN[C@H](C)[C@@H](O)NC,83 ± 3
C=N[C@H](C)[C@@H](O)N(C)CC,93 ± 3